Calculated relative energies of isomers, kcal/mol (gas phase, electronic energies; best shapes found; ±0.8 kcal/mol)

NC(=O)Cc1ccc(F)cc1 < N=C(O)Cc1ccc(F)cc1 < O=C1CC2=CCC(F)(C=C2)N1
0.0, 10.9, 56.2